Partners for N#C/C=C/F: lowest computed barriers found (gas phase, electronic energies; reactants and products apart; closed-shell steps only; ±0.03 eV)

barrier and reaction energy in eV
hydrogen peroxide → N#CC(CF)OO   2.32   -0.59
trimethylphosphine → CP(C)C/C=C/C#N.F   3.47   -0.61
vinyl alcohol → N#CCC(F)CC=O   1.21   -1.55
boron trifluoride → F/C=C/C(F)=N/B(F)F   1.43   +0.46
cyclopentadiene → N#C[C@H]1[C@H](F)[C@@H]2C=C[C@H]1C2   0.66   -1.34
methanethiol → CSC(F)C=C=N   1.88   +0.05